Computed reactions and their energies (gas phase, no zero-point energy; products apart; from a machine-learned potential, ±0.5 kcal/mol)

reaction, reaction energy (kcal/mol)
O=C=NSC(=O)O -> O=C=NS.O=C=O | -3.7
O=C=NSC(=O)O -> O=C=O.OC#[N+][S-] | 34.3
CC(=O)/[NH+]=C\C1CC1 -> C/C(O)=[NH+]/[C@H]1[C@@H]2C[C@@H]21 | 15.9
CC(=O)/[NH+]=C\C1CC1 -> CCC=C=[NH+]C(C)=O | 16.4